Isomers, calculated energies in kJ/mol (gas phase, electronic energies; best shapes found; machine-learned potential, ±3 kJ/mol)

C/C=C1/CC(S)=C1C < CC=C=C(C)C(C)=S < C=C(S)C(C)=C=CC < C=CC1=C(C)C1(C)S
0, 4, 31, 90

C[C@]1([C@@H](F)Br)COCS1 < COCCC(=S)C(F)Br < C=C(SCOC)C(F)Br < [CH2-]/[S+]=C(\COC)C(F)Br < [CH-]=C([SH+]COC)C(F)Br
0, 79, 98, 219, 440

C=C(C)N(C)CC=O < C/C=C/N(C)CC=O < C=CCN(C)CC=O < CN(CC=O)C1CC1 < CC/C=[N+](C)/C=C\[O-]
0, 5, 29, 48, 52

C=C1OC(=O)NC1(C)C < C=C(C)C(=C)OC(N)=O < C=C1OC(=N)OC1(C)C < CC1=C(OC(N)=O)CC1 < C=C1CC(N)(O)OC1=C < CC1=C2COC(N)(C1)O2
0, 58, 80, 86, 103, 312